Computed reactions and their energies (gas phase, no zero-point energy; products apart; closed-shell steps only; from a machine-learned potential, ±0.6 kcal/mol)

reactant: N#C[C@@](N)(F)C[C@@H]1CO1
product: F.N#CC(=N)CC1CO1
reaction energy: 13.6 kcal/mol

reactant: N#C[C@@](N)(F)C[C@@H]1CO1
product: N#CC(N)(F)/C=C\CO
reaction energy: -5.7 kcal/mol

reactant: N#C[C@@](N)(F)C[C@@H]1CO1
product: CC(=O)CC(N)(F)C#N
reaction energy: -25.8 kcal/mol

reactant: N#C[C@@](N)(F)C[C@@H]1CO1
product: N#CC(N)(F)CCC=O
reaction energy: -21.9 kcal/mol

reactant: N#C[C@@](N)(F)C[C@@H]1CO1
product: N#C[C@@]([NH3+])(F)[CH-][C@@H]1CO1
reaction energy: 73.4 kcal/mol

reactant: CC(=O)CC(N)(C#N)c1ccc(Cl)cc1
product: CC(=O)[C@@H]1C(=N)[C@]1(N)c1ccc(Cl)cc1
reaction energy: 37.4 kcal/mol

reactant: CC(=O)CC(N)(C#N)c1ccc(Cl)cc1
product: CC(=O)CC(=N)C#N.Clc1ccccc1
reaction energy: 22.7 kcal/mol